Easiest reactions found, calculated (gas phase, no zero-point energy; products apart)

C/C(CO)=C(\C)CNS
* C=C(C)C(C)CO.N=S, ΔE = 132 ± 9 kJ/mol, barrier 182 ± 3 kJ/mol
* C[C@H]1CNS[C@@]1(C)CO, ΔE = -80 ± 3 kJ/mol, barrier 228 ± 9 kJ/mol
* C[C@H](CNS)[C@@]1(C)CO1, ΔE = 38 ± 3 kJ/mol, barrier 295 ± 3 kJ/mol
* C/C=C(\C)CNS.C=O, ΔE = 82 ± 3 kJ/mol, barrier 328 ± 9 kJ/mol
* C=C(C)C(=C)CNS.O, ΔE = 40 ± 3 kJ/mol, barrier 355 ± 3 kJ/mol